Loss of water: 25 computed examples (gas phase, electronic energies; products apart; closed-shell steps only)

reaction energy, barrier in kcal/mol
CC(=O)NC(O)S → CC(=O)NC=S.O: 4.4 ± 0.5, 38.6 ± 0.5
OCC(O)S → O.OCC=S: 13.2 ± 0.3, 42.7 ± 0.3
CO/N=C(\S)C(N)(O)B(N)O → CO/N=C(\S)C(=N)B(N)O.O: 8.8 ± 0.8, 51.0 ± 0.8
CC(C#COC1=CC1)C(O)O → C/C(C#COC1=CC1)=C\O.O: 15.1 ± 0.4, 69.6 ± 0.5
C[C@H]1[C@@H](N(C)O)[C@@]1(N)F → C=N[C@@H]1[C@H](C)[C@]1(N)F.O: -20.7 ± 0.7, 58.6 ± 0.6
CC1(O)C=NCC1 → CC1=CN=CC1.O: 9.4 ± 0.5, 67.0 ± 0.5
NCC(O)S → N/C=C\S.O: 8.5 ± 0.3, 70.7 ± 0.3
C=C(O)P([C@H](C)O)[C@H](O)CO → C=C(O)P(C(=C)O)C(C)O.O: 13.8 ± 0.8, 76.0 ± 0.8
OC(S)C(F)(F)F → FC(F)(F)C=S.O: 16.6 ± 0.5, 44.0 ± 0.5
OC([SiH3])S → O.[SiH2]=CS: 28.2 ± 0.3, 68.3 ± 0.3
N[C@H](CO)[C@@H]1NS[C@H]1CF → C=C(N)[C@@H]1NS[C@H]1CF.O: 7.5 ± 0.7, 75.7 ± 0.7
OC(S)Cc1ccccc1 → O.S=CCc1ccccc1: 14.2 ± 0.7, 41.6 ± 0.7
C=C=C(CCC=C)C(N)(O)S → C=C=C(CCC=C)C(N)=S.O: -6.9 ± 0.8, 33.7 ± 0.8
C#CCC(C)(O)CCF → C#C/C=C(\C)CCF.O: 12.7 ± 0.6, 67.1 ± 0.6
COC(=N)CCC(=O)O → COC(=N)CC=C=O.O: 39.3 ± 0.6, 79.9 ± 0.6
N=C(CC(=O)O)OC[SiH3] → N=C(C=C=O)OC[SiH3].O: 33.4 ± 0.6, 77.6 ± 0.6
CC[C@]1(COC)ON[C@@H]1O → CCC1(COC)C=NO1.O: 6.8 ± 0.7, 62.5 ± 0.7
CCC(O)S → C/C=C\S.O: 13.6 ± 0.3, 72.0 ± 0.3
CC(=C=S)C(O)CCl → CC(=C=S)/C=C\Cl.O: 12.7 ± 0.6, 70.8 ± 0.6
C=CC(O)S → C=CC=S.O: 8.2 ± 0.3, 41.6 ± 0.4
COC(=O)C(O)S → COC(=O)C=S.O: 16.9 ± 0.5, 37.9 ± 0.5
CS[C@H](C)[C@@](N)(O)[C@H]1CS1 → CS[C@H](C)C(=N)[C@H]1CS1.O: 12.2 ± 0.7, 58.3 ± 0.7
COC(=N)CC(=O)O → COC1=NC(=O)C1.O: 34.4 ± 0.6, 79.1 ± 0.6
C=C(Br)/C(NO)=C(\C)O → C=C(Br)C(=N)C(C)=O.O: -31.9 ± 0.6, 20.9 ± 0.6
CCCN(O)C(C)CS → CC/C=N/C(C)CS.O: -26.0 ± 0.6, 61.8 ± 0.6